Computed activation energies (electronic energies, gas phase; closed-shell steps only; machine-learned potential)

From CO/N=C(/C)C(=O)O

| product | barrier (kcal/mol) |
|---|---|
| C/C=N/OC.O=C=O | 72.8 ± 0.6 |
| CO/C(O)=C(/C)N=O | 75.5 ± 0.6 |

From C=C(SN)C(C)(C)N

| product | barrier (kcal/mol) |
|---|---|
| CC1(C)NC1(C)SN | 72.8 ± 0.6 |
| C=CSN.CC(C)=N | 80.2 ± 0.6 |
| CC1(C)CC1(N)SN | 94.7 ± 2.1 |
| C=C(C)C(C)(N)SN | 98.0 ± 0.6 |